Retro-[4+2] cycloaddition, calculated (gas phase, no zero-point energy; products apart; closed-shell steps only; from a machine-learned potential, ±0.6 kcal/mol)

(reaction energy; kcal/mol)
- C[C@]12C=C(Cl)[C@@]1(O)CO2 → C=O.CC1=CC(Cl)=C1O: 45.8
- CN1OCNC(N)=C1[SiH2]F → C/N=C(\[SiH2]F)C(=N)N.C=O: -17.5
- CC1=C(S)OCCC1 → C=C.C=C(C)C(=O)S: 20.3
- CC1CCOC=C1F → C/C=C(\F)C=O.C=C: 26.2
- OSC1=CC(Cl)COO1 → C=O.O=C(/C=C/Cl)SO: -43.7
- S=CC1=CCCCN1 → C=C.C=CC(=N)C=S: 47.6
- OSC1=CC(Cl)COO1 → C=O.O=C(/C=C\Cl)SO: -42.4